Computed barriers and reaction energies (electronic energies, gas phase; relative to the pair in contact; products in contact; machine-learned potential)

reactant: C[S-:2].Cl[SiH2][OH:1]
product: C[SH:2].Cl[SiH2][O-:1]
bonds: broken O1-H3; formed H3-S2
barrier: 8 ± 1 kJ/mol
reaction energy: +3 ± 1 kJ/mol


reactant: C=[NH2+:2].Cl[SiH2]c1ccc([NH2:1])cc1
product: C=[NH:2].Cl[SiH2]c1ccc([NH3+:1])cc1
bonds: broken N2-H3; formed N1-H3
barrier: 5 ± 3 kJ/mol
reaction energy: -3 ± 3 kJ/mol


reactant: C[O+:4]=[CH2:3].N[SiH2:1][Cl:2]
product: C[O+:4]([SiH2:1]N)[CH2:3][Cl:2]
bonds: broken Si1-Cl2; formed Si1-O4, Cl2-C3
barrier: 56 ± 2 kJ/mol
reaction energy: -32 ± 2 kJ/mol

reactant: C=[O+:2][CH3:3].Cl[SiH2][NH2:1]
product: C=[O:2].Cl[SiH2][NH2+:1][CH3:3]
bonds: broken O2-C3; formed N1-C3
barrier: 196 ± 2 kJ/mol
reaction energy: -110 ± 2 kJ/mol

reactant: C=[O+][CH3:3].N[SiH2:1][Cl:2]
product: C=[O+][CH2:3][SiH2:1]N.[ClH:2]
bonds: broken Si1-Cl2, C3-H4; formed Si1-C3, Cl2-H4
barrier: 251 ± 2 kJ/mol
reaction energy: +134 ± 2 kJ/mol


reactant: C([CH3:1])#[O+:2].C[SiH2]Cl
product: C(=[CH2:1])=[OH+:2].C[SiH2]Cl
bonds: broken C1-H3; formed O2-H3
barrier: 180 ± 2 kJ/mol
reaction energy: +137 ± 2 kJ/mol


reactant: C[C:3]#[O+].F[C:1](F)([SiH2]Cl)[F:2]
product: C[C:3](=O)[F:2].F[C+:1](F)[SiH2]Cl
bonds: broken C1-F2; formed F2-C3
barrier: 88 ± 3 kJ/mol
reaction energy: +82 ± 3 kJ/mol

reactant: C([CH3:1])#[O+:2].FC(F)(F)[SiH2]Cl
product: C(=[CH2:1])=[OH+:2].FC(F)(F)[SiH2]Cl
bonds: broken C1-H3; formed O2-H3
barrier: 249 ± 3 kJ/mol
reaction energy: +156 ± 3 kJ/mol


reactant: O=[CH:2][SiH2:1]Cl.O=[N+:3]=[O:4]
product: O=[N+:3]([SiH2:1]Cl)[OH:4].[O+]#[C-:2]
bonds: broken Si1-C2, C2-H5; formed Si1-N3, H5-O4
barrier: 7 ± 9 kJ/mol
reaction energy: -286 ± 9 kJ/mol